Computed reactions and their energies (gas phase, electronic energies; reactants and products apart; closed-shell steps only; machine-learned potential, ±0.7 kcal/mol)

reaction, reaction energy (kcal/mol)
C=CC=C.N#CCOC(F)(F)F>>C=CCCC(C#N)OC(F)(F)F,-23.8
C=CC=C.N#CCOC(F)(F)F>>C=CC(COCC#N)C(F)(F)F,-14.9
N#CCc1ccc(N)cc1.P>>N=C(P)Cc1ccc(N)cc1,-6.0
CC(ONCCl)C(O)=S>>CC(ONCCl)C(=O)S,-2.9
CC(ONCCl)C(O)=S>>C=NOC(C)C(O)=S.Cl,9.3
CC(ONCCl)C(O)=S>>C/C(ONCCl)=C(\O)S,16.5
CC(ONCCl)C(O)=S>>CC(O)C(O)=S.N=CCl,-22.9
CC(ONCCl)C(O)=S>>CC(=O)C(O)=S.NCCl,-31.1
N#CCCCl.c1cc[nH]c1>>ClCCC1=N[C@@H]2C=C[C@H]1N2,21.4
N#CCCCl.c1cc[nH]c1>>N=C(CCCl)C1C=CN=C1,10.8
N#CCCCl.c1cc[nH]c1>>ClCC=C=NC1CC=CN1,26.2
N#CCCCl.c1cc[nH]c1>>ClCC=C=NC1C=CNC1,30.8
N#CCCCl.c1cc[nH]c1>>N#C[C@@H](CCl)[C@@H]1C=CCN1,4.2
N#CCCCl.c1cc[nH]c1>>N=C(CCCl)n1cccc1,-8.9
N#CCCCl.c1cc[nH]c1>>N#CC[C@@H](Cl)[C@@H]1C=CCN1,1.8
N#CCCCl.c1cc[nH]c1>>ClCC/C=N/C1C=CN=C1,20.1
CCCC(C)(C)CC(C)Cl>>C=CCC(C)(C)CCC.Cl,20.1
CCCC(C)(C)CC(C)Cl>>C/C=C\C(C)(C)CCC.Cl,21.6
CCCC(C)(C)CC(C)Cl>>CCCC(C)(C)CCCCl,0.8
N#CCS.c1c[nH]cn1>>N#CCSC1C=NCN1,3.7
N#CCS.c1c[nH]cn1>>N#CCSC1CN=CN1,-5.1
N#CCS.c1c[nH]cn1>>N=C(C[S-])n1cc[nH+]c1,16.1
N#CCS.c1c[nH]cn1>>SC=C=NC1NC=CN1,33.8
N#CCS.c1c[nH]cn1>>N=C(CS)C1C=NC=N1,6.2
N#CCS.c1c[nH]cn1>>SC=C=NC1CN=CN1,23.2
N#CCS.c1c[nH]cn1>>N=C(CS)C1N=CC=N1,6.1
N#CCS.c1c[nH]cn1>>N=C(CS)n1ccnc1,-10.2
N#CCS.c1c[nH]cn1>>SC/C=N/C1C=NC=N1,13.8